Computed reactions and barriers (gas phase, electronic energies; ±2 kJ/mol)

CC/C(C)=C/[C:1]#C[SH:2] → CC/C(C)=C/[CH:1]=C=[S:2] (rearrangement): broken S2-H3; formed C1-H3; energy change -49 kJ/mol; activation energy 173 kJ/mol